Easiest reactions found, calculated (gas phase, electronic energies; products apart; ±0.8 kcal/mol)

Reactions of CC(=O)[C@@](C)(Br)OC[C@H](C)N
- Br.C=C(OCC(C)N)C(C)=O: ΔE +20.9 kcal/mol, Ea = 46.8 kcal/mol
- C[C@H](N)[C@@H]1O[C@](C)(Br)[C@]1(C)O: ΔE +4.2 kcal/mol, Ea = 68.1 kcal/mol
- CC(=O)C(C)=O.CC(N)CBr: ΔE +5.9 kcal/mol, Ea = 70.1 kcal/mol
- CC(=O)[C@@](C)(Br)O[CH-][C@H](C)[NH3+]: ΔE +62.2 kcal/mol, Ea = 73.8 kcal/mol
- C=C(C)N.CC(=O)C(C)(O)Br: ΔE +7.3 kcal/mol, Ea = 75.2 kcal/mol
- C=C(O)[C@@](C)(Br)OC[C@H](C)N: ΔE +13.1 kcal/mol, Ea = 76.8 kcal/mol
- C=C(Br)C(C)=O.CC(N)CO: ΔE +21.7 kcal/mol, Ea = 77.1 kcal/mol
- C=CCOC(C)(Br)C(C)=O.N: ΔE +19.5 kcal/mol, Ea = 79.0 kcal/mol